Calculated reaction energies (gas phase, electronic energies; relative to separate molecules; products apart, ions in contact; machine-learned potential, ±0.6 kcal/mol)

reaction, reaction energy (kcal/mol)
CCC(C)(Br)NN>>Br.C/C=C(/C)NN  25
CCC(C)(Br)NN>>CCC(C)=N.NBr  18
CCC(C)(Br)NN>>C=C(CC)[NH2+]N.[Br-]  17
CC(O)/C=C/P.NCCC1=CC1>>C[C@H](O)[C@@H](C=P)[C@H]1C[C@@H]1CCN  -49
CN1OSC1=O.N=C=CC1C=C1>>CN1OS[C@H]1O[C@@H]1C=C1C=C=N  4